Loss of water: 21 computed examples (gas phase, no zero-point energy; products apart; closed-shell steps only; machine-learned potential)

(barrier, reaction energy; kJ/mol)
- C[C@H](Cl)N[C@@](C)(N)O → CC(=N)NC(C)Cl.O: 196 ± 2, 34 ± 2
- C[C@H]1N[C@]1(N)CNO → C[C@H]1N[C@]1(N)C=N.O: 260 ± 2, -113 ± 2
- CC#CC(O)NOCN → C=C=C=CNOCN.O: 292 ± 3, 105 ± 3
- CCCC(C)(P)NO → CCCC1(C)NP1.O: 256 ± 9, -107 ± 2
- C[C@H]1C[C@@H](N)C[C@@H]1O → CC1=CCC(N)C1.O: 288 ± 2, 39 ± 2
- ON1C(=S)C1S → O.S=CC1=NS1: 177 ± 2, -83 ± 2
- NCCCC(N)O → N=CCCCN.O: 227 ± 2, 56 ± 2
- OC1=CCCC=CC1 → C1#CCCC=CC1.O: 343 ± 1, 207 ± 1
- CC(C)(O)C1(C)CCCCO1 → C=C(C)C1(C)CCCCO1.O: 315 ± 2, 73 ± 2
- CNC(=O)C(O)N(C)O → C/N=C(/O)C(=O)NC.O: 283 ± 3, -121 ± 3
- CNC(=O)C(O)N(C)O → C=NC(O)C(=O)NC.O: 244 ± 3, -98 ± 3
- CCC#CN(C)C(C)(O)S → CCC#CN(C)C(C)=S.O: 163 ± 3, 6 ± 3
- O=C=NC1=NC(O)C1 → O.O=C=NC1=NC=C1: 302 ± 2, 216 ± 2
- BN(O)CC(=C)C#CO → B/N=C\C(=C)C#CO.O: 288 ± 3, -96 ± 3
- CC#CC(O)NOCN → CC#C/C=N\OCN.O: 251 ± 3, -4 ± 3
- NOCC(O)O → NOCC=O.O: 196 ± 2, 53 ± 2
- CCC(C)(O)CNCO → C=C(CC)CNCO.O: 287 ± 3, 65 ± 3
- C[C@H]1C[C@](O)(Cl)[C@@H]1O → CC1CC(Cl)=C1O.O: 357 ± 2, 76 ± 2
- C#CN(O)CO/N=C/C → C#C/N=C/O/N=C/C.O: 212 ± 9, -137 ± 3
- CO[C@](C)(O)[C@](N)(O)Cl → COC(C)(O)C(=N)Cl.O: 252 ± 3, 65 ± 3
- C[C@H](Cl)N[C@@](C)(N)O → C/C(N)=N/C(C)Cl.O: 177 ± 2, 25 ± 2